Isomers by computed energy, kcal/mol (gas phase, electronic energies; best shapes found; machine-learned potential, ±0.3 kcal/mol)

isomer,energy
CC[C@H]1CCO[C@@H]1O,0.0
C=CC(CC)C(O)O,11.2
C[C@H]1[C@@H](C)[C@@H]1C(O)O,13.4
CC[C@H]1[C@H](C)O[C@H]1O,14.2